Loss of hydrogen fluoride, calculated (electronic energies, gas phase; closed-shell steps only; ±3 kJ/mol)

(barrier; kJ/mol)
C=C=C(F)CC>>C=C=C=CC.F  295
CCN(N)C(C)(F)NOC>>CCN(N)/C(C)=N\OC.F  102
CN(C#N)/C=C/F>>C#CN(C)C#N.F  333
CC(=O)ONC(C)(C)F>>CC(=O)ON=C(C)C.F  195
CO[C@H](C)[C@@]1(F)NC1=N>>COC(C)C1=NC1=N.F  244
C/C(F)=C1/NN1C>>C=C=C1NN1C.F  312
C=C=C(F)PC(C)(C)N>>C=C=C=PC(C)(C)N.F  242
CCCC(F)(F)NN=S>>CC/C=C(\F)NN=S.F  270
N[C@H]1O[C@]12C[C@@]2(F)CO>>F.N[C@H]1O[C@]12C/C2=C/O  297
COCC(C)(C)F>>C=C(C)COC.F  252
N[C@H]1NCC(=S)[C@]1(O)F>>F.NC1NCC(=S)C1=O  202
COCC(N)(N)CF>>COCC(=N)CN.F  219
C=C1CC[SiH2]C1(F)P>>C=C1CC[SiH]=C1P.F  280
C=C(C)OC(F)(CC)CP>>C=C(C)O/C(=C\P)CC.F  207
CC(F)OC(C)(C)Cl>>C=COC(C)(C)Cl.F  237
O[C@]12C[C@H]1[C@H](F)N2>>F.OC1=NC=CC1  137
C=C=C(C=C)C(C)(C)F>>C=C=C(C=C)C(=C)C.F  254
C=C(C(C)C)[C@H](C)[C@H](C)CF>>C=C(C)C(C)C(=C)C(C)C.F  259
FC1(Br)SNC2=C1C2>>BrC1=C2CC2=NS1.F  171